Calculated reactions, lowest barriers found (electronic energies, gas phase; products apart)

**C[Si](C)(C)/C=C/CCl**
- C=CC(Cl)[Si](C)(C)C: Ea = 215 ± 2 kJ/mol   ΔE = 3 ± 2 kJ/mol
- C[Si](C)(C)[C@H]1C[C@@H]1Cl: Ea = 258 ± 9 kJ/mol   ΔE = 29 ± 2 kJ/mol
- C=C=C[Si](C)(C)C.Cl: Ea = 309 ± 2 kJ/mol   ΔE = 105 ± 2 kJ/mol
- C=CCCl.C=[Si](C)C: Ea = 378 ± 2 kJ/mol   ΔE = 229 ± 2 kJ/mol
- C.C[Si](C)=C/C=C\Cl: Ea = 388 ± 2 kJ/mol   ΔE = 184 ± 2 kJ/mol